[1,5] hydrogen shift: 6 computed examples (gas phase, no zero-point energy; machine-learned potential, ±0.6 kcal/mol)

(barrier, reaction energy; kcal/mol)
CC/C=N\C(C)=O | C/C=C/N=C(/C)O | 32 | 5
CN1OC(=C=C=C(O)S)C1=O | CN1OC(C#CC(O)=S)C1=O | 34 | -17
CC1=C(CBr)CC=C1 | CC1=CCC=C1CBr | 30 | 0
NCCC1=C(Br)C(N)=CC1 | NCCC1=CCC(N)=C1Br | 35 | 0
C/C=C/N(C)C(S)NC | CC/C=[N+](/C)C([S-])NC | 26 | 14
C/C=C(Cl)\C(CC)=N\C | C=C/C(Cl)=C(/CC)NC | 30 | 2